Reactions found by calculation (gas phase, no zero-point energy; reactants and products apart; closed-shell steps only)

CC(C)/C(=C/[CH2:2][SH:3])[CH3:1]>>CC(C)C(C=[CH2:2])=[CH2:1].[SH2:3]
broken C1–H4, C2–S3; formed S3–H4
Ea = 52.3 ± 0.6 kcal/mol, ΔE = +19.2 ± 0.6 kcal/mol

CC(C)/[C:1](C)=[CH:2]/C[SH:3]>>CC(C)[C:1]1(C)[CH2:2]C[S:3]1
broken S3–H4; formed C1–S3, C2–H4
Ea = 55.6 ± 2.1 kcal/mol, ΔE = -3.8 ± 0.6 kcal/mol

COC(=O)/[CH:2]=[CH:1]\C#N.[N+](#[CH:3])[O-:4]>>COC(=O)[C@H:2]1[C@@H:1](C#N)[O:4]N=[CH:3]1
formed C1–O4, C2–C3
Ea = 11.1 ± 0.8 kcal/mol, ΔE = -38.8 ± 0.8 kcal/mol

COC(=O)/[CH:2]=[CH:1]\C#N.[N+](#[CH:3])[O-:4]>>COC(=O)[C@H:2]1[C@@H:1](C#N)[CH:3]=N[O:4]1
formed C1–C3, C2–O4
Ea = 11.2 ± 0.8 kcal/mol, ΔE = -38.1 ± 0.8 kcal/mol

COC(=O)/C=C\[C:1]#[N:2].[N+](#[CH:3])[O-:4]>>COC(=O)/C=C\[c:1]1[n:2][cH:3]n[o:4]1
formed C1–O4, N2–C3
Ea = 15.8 ± 0.8 kcal/mol, ΔE = -52.2 ± 0.8 kcal/mol

C[O:3][C:2](=O)/C=[CH:1]\C#N.[N+](#[CH:4])[O-:5]>>C[O:3]/[CH:4]=N\[O:5][CH:1](C#N)C=[C:2]=O
broken C2–O3; formed C1–O5, O3–C4
Ea = 46.6 ± 0.8 kcal/mol, ΔE = -1.0 ± 0.8 kcal/mol

CO[C:1](/C=C\C#N)=[O:2].[O-][N+:4]#[CH:3]>>CO[C:1]1(/C=C\C#N)[O:2][CH:3]=[N+:4]1[O-]
formed C1–N4, O2–C3
Ea = 49.0 ± 0.8 kcal/mol, ΔE = +17.2 ± 0.8 kcal/mol

COC(=O)/[CH:1]=C\C#[N:2].[O-][N+]#[CH:3]>>COC(=O)[CH2:1]C=C=[N:2][C:3]#[N+][O-]
broken C3–H4; formed C1–H4, N2–C3
Ea = 70.7 ± 0.8 kcal/mol, ΔE = +12.6 ± 0.8 kcal/mol

COC(/C=[CH:1]/C1CCC1)=[O:2].[CH2:3]=[PH:4]>>COC1=C[CH:1](C2CCC2)[CH2:3][PH:4][O:2]1
formed C1–C3, O2–P4
Ea = 17.9 ± 0.8 kcal/mol, ΔE = -25.3 ± 0.8 kcal/mol

COC(=O)/[CH:1]=C/[CH:2]1CCC1.[CH2:3]=[PH:4]>>COC(=O)[CH:1](C=[C:2]1CCC1)[CH2:3][PH2:4]
broken C2–H5; formed C1–C3, H5–P4
Ea = 21.4 ± 0.8 kcal/mol, ΔE = -22.2 ± 0.8 kcal/mol

C=[PH:3].COC(=O)/[CH:2]=[CH:1]/C1CCC1>>C=[P:3][CH:1](C1CCC1)[CH2:2]C(=O)OC
broken P3–H4; formed C1–P3, C2–H4
Ea = 25.7 ± 0.8 kcal/mol, ΔE = -25.1 ± 0.8 kcal/mol

COC(/[CH:1]=C/C1CCC1)=[O:2].[CH2:3]=[PH:4]>>COC(=[C:1]=CC1CCC1)[O:2][PH:4][CH3:3]
broken C1–H5; formed O2–P4, H5–C3
Ea = 45.9 ± 0.8 kcal/mol, ΔE = +10.3 ± 0.8 kcal/mol

C=[PH:3].CO[C:1](/C=C/C1CCC1)=[O:2]>>C=[P:3][C:1](/C=C/C1CCC1)(OC)[OH:2]
broken P3–H4; formed C1–P3, O2–H4
Ea = 51.5 ± 0.8 kcal/mol, ΔE = +6.3 ± 0.8 kcal/mol

C=C[C:1]#[C:2]C.FCC(C=[CH2:3])=[CH2:4]>>C=C[C:1]1=[C:2](C)[CH2:4]C(CF)=C[CH2:3]1
formed C1–C3, C2–C4
Ea = 25.4 ± 0.8 kcal/mol, ΔE = -59.1 ± 0.8 kcal/mol

C=C[C:3](CF)=[CH2:4].C[C:2]#CC=[CH2:1]>>C=C[C:3]1(CF)[CH2:1]C=C=[C:2](C)[CH2:4]1
formed C1–C3, C2–C4
Ea = 28.1 ± 0.8 kcal/mol, ΔE = -12.1 ± 0.8 kcal/mol

C=C(CF)[CH:4]=[CH2:3].C=[CH:1]C#[C:2]C>>C=C(CF)[CH:4]([C:2](C)=C=[C:1]=C)[CH3:3]
broken C1–H5; formed C2–C4, H5–C3
Ea = 39.7 ± 0.8 kcal/mol, ΔE = -14.0 ± 0.8 kcal/mol

COC/[CH:1]=[CH:2]/C(=O)OC.C[NH:3]C>>COC[CH:1]([CH2:2]C(=O)OC)[N:3](C)C
broken N3–H4; formed C1–N3, C2–H4
Ea = 31.7 ± 0.9 kcal/mol, ΔE = -19.0 ± 0.8 kcal/mol

COC/[CH:1]=[CH:2]/C(=O)OC.C[NH:4][CH3:3]>>COC[C@@H:1]([C@H:2](C(=O)OC)[CH3:3])[NH:4]C
broken C3–N4; formed C1–N4, C2–C3
Ea = 63.7 ± 0.9 kcal/mol, ΔE = -25.1 ± 0.8 kcal/mol

C#CC/[CH:1]=[CH:2]\C(=O)OC.C[NH:3]C>>C#CC[CH:1]([CH2:2]C(=O)OC)[N:3](C)C
broken N3–H4; formed C1–N3, C2–H4
Ea = 31.2 ± 0.9 kcal/mol, ΔE = -20.0 ± 0.8 kcal/mol

CO[C:1](F)=[S:2].O=C[CH2:3]/C=[CH:4]/Cl>>CO[C@@:1](F)([SH:2])[C@H:4](Cl)/C=[CH:3]/C=O
broken C3–H5; formed C1–C4, S2–H5
Ea = 40.4 ± 0.8 kcal/mol, ΔE = -10.3 ± 0.8 kcal/mol

C[C@H]1C[C@@H](C)[N:1]([OH:2])[CH2:3]1>>C[C@H]1C[C@@H](C)[N:1]=[CH:3]1.[OH2:2]
broken N1–O2, C3–H4; formed O2–H4
Ea = 55.2 ± 0.6 kcal/mol, ΔE = -25.9 ± 0.6 kcal/mol

C[C@H]1C[C@@H:1](C)[N:2]([OH:3])C1>>CC1C[C:1](C)=[N:2]C1.[OH2:3]
broken C1–H4, N2–O3; formed O3–H4
Ea = 56.9 ± 0.6 kcal/mol, ΔE = -29.2 ± 0.6 kcal/mol

C[C@H]1C[C@@H](C)[N:1]([OH:2])[CH2:3]1>>CC(CC(C)[CH3:3])[N:1]=[O:2]
broken N1–C3, O2–H4; formed C3–H4
Ea = 103.3 ± 0.6 kcal/mol, ΔE = +15.6 ± 0.6 kcal/mol